Easiest reactions found, calculated (gas phase, electronic energies; products apart; closed-shell steps only; from a machine-learned potential)

CC(C)(C=O)/N=C\O

| product | barrier (kcal/mol) | reaction energy (kcal/mol) |
|---|---|---|
| CC1(C)C(O)N1C=O | 22 ± 1 | 10 ± 1 |

---

CCCN([SiH3])CC

| product | barrier (kcal/mol) | reaction energy (kcal/mol) |
|---|---|---|
| C=C.CCCN[SiH3] | 73 ± 1 | 19 ± 1 |
| C=CC.CCN[SiH3] | 76 ± 1 | 17 ± 1 |
| CCN1CCC[SiH2]1.[H][H] | 77 ± 1 | 11 ± 1 |
| CC/C=N/CC.[SiH4] | 80 ± 1 | 31 ± 1 |
| C=C.CCN(C)[SiH3] | 82 ± 2 | 26 ± 1 |

---

C#COC(=O)CC=O

| product | barrier (kcal/mol) | reaction energy (kcal/mol) |
|---|---|---|
| O=C=CC(=O)CC=O | 39 ± 1 | -35 ± 1 |
| C=C=O.O=C=CC=O | 40 ± 1 | -10 ± 1 |

---

OC(CF)COC/C(Cl)=N\S

| product | barrier (kcal/mol) | reaction energy (kcal/mol) |
|---|---|---|
| C=C(Cl)N=S.OCC(O)CF | 43 ± 1 | 27 ± 2 |
| OC(CF)COC/C(Cl)=[NH+]\[S-] | 51 ± 1 | 7 ± 1 |
| O[C@@H](CF)COC[C@@H](Cl)N=S | 68 ± 1 | 18 ± 2 |
| F/C=C\COC/C(Cl)=N\S.O | 78 ± 1 | 16 ± 1 |
| FC/C=C/OC/C(Cl)=N\S.O | 78 ± 1 | 13 ± 1 |